Computed reactions and their energies (gas phase, no zero-point energy; reactants and products apart; closed-shell steps only)

reactant: COC/C=C\C(=O)COC(C)=O
product: CO/C=C/C=C(\O)COC(C)=O
reaction energy: 4 ± 2 kJ/mol

reactant: COC/C=C\C(=O)COC(C)=O
product: C=C1OCC(=O)CC(COC)O1
reaction energy: 79 ± 2 kJ/mol

reactant: COC/C=C\C(=O)COC(C)=O
product: C=C(O)OCC(=O)/C=C\COC
reaction energy: 121 ± 2 kJ/mol

reactant: COC/C=C\C(=O)COC(C)=O
product: COC/C=C\C(O)=C\OC(C)=O
reaction energy: 37 ± 2 kJ/mol

---

reactant: C=CC(=O)CO.c1ccncc1
product: C/C=C(/CO)Oc1cccnc1
reaction energy: -11 ± 4 kJ/mol

---

reactant: C1=CCC=C1.CS/C=C/C(C)=O
product: CS[C@H]1[C@H](C(C)=O)[C@@H]2C=C[C@H]1C2
reaction energy: -106 ± 4 kJ/mol

reactant: C1=CCC=C1.CS/C=C/C(C)=O
product: CS/C=C/C(C)(O)C1C=CC=C1
reaction energy: -31 ± 4 kJ/mol

reactant: C1=CCC=C1.CS/C=C/C(C)=O
product: C=C(/C=C/SC)OC1C=CCC1
reaction energy: -3 ± 4 kJ/mol

reactant: C1=CCC=C1.CS/C=C/C(C)=O
product: CS/C=C/C(=O)CC1C=CCC1
reaction energy: -78 ± 4 kJ/mol

---

reactant: N#CC(O)(Cc1ccccc1)c1ccc(Cl)cc1
product: Clc1ccccc1.N#CC(=O)Cc1ccccc1
reaction energy: 74 ± 5 kJ/mol

reactant: N#CC(O)(Cc1ccccc1)c1ccc(Cl)cc1
product: Cc1ccccc1.N#CC(=O)c1ccc(Cl)cc1
reaction energy: 58 ± 5 kJ/mol